Addition: 15 computed examples (gas phase, no zero-point energy; relative to separate molecules; closed-shell steps only; from a machine-learned potential)

barrier, reaction energy in kcal/mol
C=C(O)SOC.CC(=N)C1=CC1>>COSC(=O)C[C@H]1C[C@@H]1C(C)=N  12.7 ± 0.8  -67.2 ± 0.8
C=C=NC(F)F.CC(C)(N)NS>>C=C([N-]C(F)F)[NH+](S)C(C)(C)N  14.0 ± 0.8  3.9 ± 0.8
CC(Br)P(C)S.FC1=CN=CC1>>C[C@H](Br)P(C)S[C@]1(F)C=NCC1  29.1 ± 2.2  -23.7 ± 0.8
NC#CCON.O=c1occoc1=O>>NC#CCONC1(O)OC=COC1=O  31.5 ± 1.0  -12.5 ± 1.0
Cn1onc(SN)c1=S.NC(N)=CCF>>CN1ON=C(SN)[C@H]1S[C@@H](CF)C(=N)N  35.2 ± 1.1  -7.6 ± 1.1
O=C1OCC1=S.OCCNCCl>>O=C1OCC1SN(CCl)CCO  36.1 ± 0.9  -14.6 ± 0.8
CNN(C)C=O.Cc1nc(F)no1>>CN(C=O)N(C)C1(C)NC(F)=NO1  45.9 ± 0.9  4.9 ± 0.9
C=C1C=C(O)C1.CSN=C(C)C>>C=C1C=C(O)C1N(SC)C(C)C  49.8 ± 0.9  -6.7 ± 0.8
CC1=CCC1S.FC1CC=C1Br>>CC1=CC[C@H]1S[C@@H]1C[C@@H](F)[C@H]1Br  51.2 ± 0.8  -27.8 ± 0.8
C=C(F)OC.NC1=NCC1=O>>COC(C)(F)OC1=CN=C1N  54.7 ± 0.8  12.9 ± 0.8
BrC1=CCCN1.SN=C1CNC1>>SN=C1CN(C2(Br)CCCN2)C1  55.3 ± 0.8  -31.3 ± 0.9
C=C(Br)N=C=N.CC(C)(C)O>>CC(C)(C)OCC(Br)N=C=N  55.5 ± 0.8  -13.4 ± 0.8
C/N=C/CCO.[CH2-][S+](C)C>>[CH2-][S+](C)CN(C)CCCO  57.5 ± 0.7  -4.1 ± 0.7
C1CNSSC1.COCC(O)=S>>COC[C@](O)(S)[C@@H]1CNSSC1  76.0 ± 0.9  -4.7 ± 0.8
C=C[SiH2]N.CNCCNN>>NNCCNCCC[SiH2]N  84.6 ± 0.7  -23.2 ± 0.7